Lowest calculated barriers found (gas phase, electronic energies; products apart, ions in contact)

Reactions of CC(=O)SC(=O)C(CO)ON
* C=C=O.NOC(CO)C(O)=S, barrier 163 ± 3 kJ/mol; energy change 130 ± 3 kJ/mol
* C=O.CC(=O)S/C(O)=C/ON, barrier 209 ± 3 kJ/mol; energy change 135 ± 3 kJ/mol
* CC(=O)S/C(O)=C(\CO)ON, barrier 219 ± 3 kJ/mol; energy change 50 ± 3 kJ/mol
* C=C=O.NOC(CO)C(=O)S, barrier 229 ± 3 kJ/mol; energy change 119 ± 3 kJ/mol
* CC(=O)S.NOC(=C=O)CO, barrier 229 ± 3 kJ/mol; energy change 152 ± 3 kJ/mol
* C=O.CC(=O)SC(=O)CON, barrier 404 ± 3 kJ/mol; energy change 101 ± 3 kJ/mol

* * *

Reactions of CC(C)/N=C/[SiH2]Br
* CC(C)N1[SiH2]C1Br, barrier 200 ± 2 kJ/mol; energy change 147 ± 2 kJ/mol
* CC(C)N/C=[SiH]/Br, barrier 205 ± 2 kJ/mol; energy change 90 ± 2 kJ/mol
* CC(C)N1C[SiH]1Br, barrier 261 ± 2 kJ/mol; energy change 15 ± 2 kJ/mol
* CCC.N#C[SiH2]Br, barrier 312 ± 9 kJ/mol; energy change -19 ± 2 kJ/mol
* CC(C)=N/C=[SiH]/Br.[H][H], barrier 315 ± 2 kJ/mol; energy change 210 ± 2 kJ/mol
* CC(C)=[NH+]C=[SiH2].[Br-], barrier 326 ± 2 kJ/mol; energy change 200 ± 2 kJ/mol